Computed reactions, easiest found (electronic energies, gas phase; closed-shell steps only; ±0.6 kcal/mol)

Reactant: C=CC(/C=N/C)C(=C)C
Product: C=C(C)C1(/C=N/C)CC1
Barrier: 61.8 kcal/mol
Reaction energy: 2.3 kcal/mol

Reactant: C=CC(C=C)=CCl
Product: C=CC1=CCC1Cl
Barrier: 37.5 kcal/mol
Reaction energy: 4.5 kcal/mol